Calculated reactions (gas phase, no zero-point energy; relative to separate molecules; closed-shell steps only; machine-learned potential)

product, barrier (kJ/mol)

From CC(=O)COC(=O)OCCO
CC(=O)COC1(O)OCCO1	215 ± 2
C=CO.CC(=O)COC(=O)O	225 ± 2
CC(=O)CO.O=C1OCCO1	237 ± 2
CC(=O)COCCO.O=C=O	297 ± 2  (loss of carbon dioxide)
CC(=O)OCC(=O)OCCO	372 ± 2
C=C=O.COC(=O)OCCO	401 ± 2  (loss of ketene)
C.O=C=COC(=O)OCCO	408 ± 2  (loss of methane)
C=O.COC(=O)OCC(C)=O	417 ± 2  (loss of formaldehyde)

* * *

From O=CC(F)(CO)SCF
C=O.O/C=C(\F)SCF	194 ± 3  (loss of formaldehyde)
FC=S.O/C=C(/F)CO	199 ± 3
O[C@H]1OC[C@]1(F)SCF	235 ± 3
FCS.O=C=C(F)CO	308 ± 9

* * *

From C=C[Si](N)(F)/C(N)=C\Cl
C=C[Si@]1(F)N[C@]1(N)CCl	239 ± 3
C=C[Si](N)(F)/C([NH3+])=[C-]\Cl	259 ± 3  ([1,3] hydrogen shift)

* * *

From C=CC(=O)S.[O-]C1=C[NH2+]S1
C[C@H](C(=O)S)[C@H]1NSC1=O	168 ± 3

* * *

From CNC=C(OC)OC
CNC(C)C(=O)OC	165 ± 9  ([1,3] shift of a group)
CO/C([O-])=C/[NH+](C)C	180 ± 9  ([1,4] shift of a group)

* * *

From CC(CCO)C(C)(C)CO
C=CC(C)C(C)(C)CO.O	299 ± 2  (loss of water)
C=O.CC(C)C(C)(C)CO	376 ± 9  (loss of formaldehyde)
C=O.CC(C)C(C)CCO	391 ± 2  (loss of formaldehyde)

* * *

From CCC(O)(NC)/C(Br)=C(\O)Br
CCC(=O)/C(Br)=C(\O)Br.CN	179 ± 3  (loss of methylamine)
Br.CCC(O)(NC)C(Br)=C=O	207 ± 3  (loss of hydrogen bromide)
CCC(=O)NC.O/C(Br)=C/Br	212 ± 3
CCC(=N\C)/C(Br)=C(\O)Br.O	232 ± 3  (loss of water)
CC.CN/C(O)=C(/Br)C(=O)Br	243 ± 3  (loss of ethane)
CC.CNC(=O)/C(Br)=C(\O)Br	338 ± 3  (loss of ethane)

* * *

From CCNC[SiH]1CN1C
C=NC.CC[NH+]1C[SiH-]1	149 ± 2
C=N[SiH](C)CNCC	232 ± 9
C.C=NC[SiH]1CN1C	363 ± 9  (loss of methane)